Loss of hydrogen chloride, calculated reaction energy (gas phase, electronic energies; products apart; closed-shell steps only; ±2 kJ/mol)

(reaction energy; kJ/mol)
NCC(Cl)CO → Cl.N/C=C/CO: +71
CC/N=C(\C)C(C)(Cl)CC → C=C(CC)/C(C)=N/CC.Cl: +77
OC/C=C1/CCOC1Cl → Cl.O/C=C\C1=COCC1: +53
C=C1OC(CC)=NC(Cl)O1 → C=C1OC=N/C(=C\C)O1.Cl: +85
FC1=CCCC1([SiH3])Cl → Cl.FC1=C([SiH3])CC=C1: +42
CCCC(Cl)CN → CCC/C=C\N.Cl: +68
C=C(F)C(/C=C/C)=C(/O)Cl → C=C(F)C(=C=O)/C=C/C.Cl: +39
OC1=NCC(Cl)NO1 → Cl.OC1=NC=CNO1: +85
CCOC(S)CCCl → C=CC(S)OCC.Cl: +88
CC(CN)CCl → C=C(C)CN.Cl: +74